Calculated reaction energies (gas phase, no zero-point energy; reactants and products apart; closed-shell steps only; ±3 kJ/mol)

From BC(C)/N=C/F.OC#CCCS
* B[C@H](C)N[C@@H](F)C(=C=O)CCS, reaction energy -202 kJ/mol  (addition)

From CC[C@H]1C(=O)[C@@](C)(Br)[C@@H]1C
* Br.CCC1C(=O)C(C)=C1C, reaction energy 67 kJ/mol  (loss of hydrogen bromide)
* C/C=C(\C)Br.CCC=C=O, reaction energy 120 kJ/mol  (retro-[2+2] cycloaddition)
* CC[C@]1(C=O)[C@@H](C)[C@]1(C)Br, reaction energy 45 kJ/mol
* C=CC(C)(Br)/C(O)=C\CC, reaction energy 72 kJ/mol
* CCC1=C(O)[C@@](C)(Br)[C@@H]1C, reaction energy 42 kJ/mol

From B[C@]12CCS[C@@]1(F)[C@H]2Br
* BF.BrC1C2=C1SCC2, reaction energy 62 kJ/mol
* BC1=CC(F)(Br)SCC1, reaction energy -51 kJ/mol
* BC1=C(C(F)Br)SCC1, reaction energy -72 kJ/mol
* B=C1CCS[C@@H](F)[C@H]1Br, reaction energy 45 kJ/mol
* B[C@@]1(C=C)[C@H](Br)[C@]1(F)S, reaction energy 80 kJ/mol

From C/N=C(\C)NN(C)C
* C.CN=C=NN(C)C, reaction energy 89 kJ/mol  (loss of methane)

From CCOCC(C)NC
* CCO[CH-]C(C)[NH2+]C, reaction energy 277 kJ/mol  ([1,3] hydrogen shift)
* C/[NH+]=C(/C)C[O-].CC, reaction energy 204 kJ/mol  (loss of ethane)
* CCOC(CC)NC, reaction energy -22 kJ/mol

From C[BH2-]C(C#[O+])c1ccccc1
* CBC(C=O)c1ccccc1, reaction energy -97 kJ/mol  ([1,3] hydrogen shift)
* CB/C=C1\C=CC=CC1.[C-]#[O+], reaction energy 17 kJ/mol  (loss of carbon monoxide)